Isomers, calculated energies in kcal/mol (electronic energies, gas phase; best shapes found; machine-learned potential, ±0.3 kcal/mol)

isomer,energy
c1coc(C2CC2)c1,0.0
C=C/C=C\C(=O)C=C,7.7
C1=CC2=CCC(C1)O2,32.8
C1=CC2CCC=C1O2,34.9
C1=C2O[C@H](C1)[C@H]1C[C@@H]21,63.2